Loss of ethylene, calculated barrier (gas phase, electronic energies; closed-shell steps only; from a machine-learned potential)

(barrier; kJ/mol)
C=C=C(C)N(CC)SNC | C=C.C=C/C(C)=N\SNC | 248 ± 3
CCO/C(C)=N/C(C)(C)CC | C=C.CCC(C)(C)NC(C)=O | 206 ± 3
CCS/C(O)=C/CS | C=C.OC(=S)CCS | 177 ± 2
CCNCC(C)(C)PC | C=C.CPC(C)(C)CN | 306 ± 3
CCO/C(C)=N/C(C)(C)CC | C=C.CCOC(C)N=C(C)C | 281 ± 3
CCOC(C)(Cl)OC | C=C.COC(C)(O)Cl | 236 ± 2
CCC/C=N\OC(C)[SiH3] | C=C.C=CNOC(C)[SiH3] | 285 ± 3
CCO/C(C)=N/C(C)(C)CC | C=C.CCC(C)(C)/N=C(\C)O | 304 ± 3
CCOCN(COC)SC | C=C.COCN(CO)SC | 304 ± 3
CCC=C=CCO | C#CCCO.C=C | 248 ± 1